Computed activation energies (electronic energies, gas phase; relative to separate molecules; closed-shell steps only)

{
 "reactant": "FC([S-])=C=[SH+].OC1(P)CC1",
 "reactions_kcal_mol": [
  {
   "product": "OC1(PC(S)C(F)=S)CC1",
   "barrier": 8.1,
   "error": 0.8,
   "type": "addition"
  }
 ]
}


{
 "reactant": "C#CCC=C=O.C/C(O)=N/N=S",
 "reactions_kcal_mol": [
  {
   "product": "CC(=O)N1C=C(CC=C=O)SN1",
   "barrier": 21.5,
   "error": 2.2
  }
 ]
}


{
 "reactant": "C=C(CC)/C(=N/C)C(C)CC",
 "reactions_kcal_mol": [
  {
   "product": "C=CCC.CCC(C)=C=NC",
   "barrier": 71.8,
   "error": 0.8
  }
 ]
}